Loss of formaldehyde, calculated barrier (gas phase, no zero-point energy; closed-shell steps only; ±0.7 kcal/mol)

(barrier; kcal/mol)
COC(C)CCCO | C=O.CCC(C)OC | 94
OCN=C=CC1CO1 | C=O.N#CCC1CO1 | 26
C=C(F)C(=C)C(C)OCO | C=C(F)C(=C)C(C)O.C=O | 49
C=C(C)C(=N)C(C)(N)CO | C=C(C)C(=N)C(C)N.C=O | 93
CO[C@](Cl)(C#N)[C@@H](C)ON | C=O.CC(ON)C(Cl)=C=N | 67
CCC(C)(C)CCCCO | C=O.CCCC(C)(C)CC | 92
C=C(C(=O)OC)C(C)OC | C/C=C(/C)C(=O)OC.C=O | 47
CS/C(=C/CS)CCO | C=C(CCS)SC.C=O | 44
C=C1N=C(N)NCC1OC | C=O.CC1=CCNC(N)=N1 | 50
C=C(Br)NCC(C=O)NCO | C=C(Br)NCC(N)C=O.C=O | 50
C/C=N/C(NC)OC | C=O.CC/N=C/NC | 40
C=N/C(=C\CCC)CO | C=O.CCCC=C=NC | 58
C=C(C)/C(Cl)=C\COCO | C=C(C)/C(Cl)=C\CO.C=O | 48
CCN(NC)SCO | C=O.CC[NH+]([S-])NC | 66
C=C(S)C(F)(C=O)CO | C/C(S)=C(/F)C=O.C=O | 42